Isomers by computed energy, kJ/mol (gas phase, electronic energies; best shapes found; ±2 kJ/mol)

isomer,energy
C=CC1=CC=CCCC1,0
C=C1C=CCCCC1=C,11
C=C=C1C=CCCCC1,66

isomer,energy
C/C(=[NH+]\[O-])C1=NCN1,0
CC(N=O)=C1NCN1,23
CC1=NOC12NCN2,29
C=C([N-]O)C1=[NH+]CN1,152

isomer,energy
CCCC(=C=O)C=C=C=C=O,0
CCCC1=CC#CC(=O)C1=O,31
CCCC1=CC2=C=C2OC1=O,116

isomer,energy
CC(C)CP(=O)(O)O,0
CC(C)CP(=O)([O-])[OH2+],133
CC1CP(O)(O)(O)C1,180
CC(C)C=P(O)(O)O,187

isomer,energy
NCP(=O)(O)O,0
NCP(=O)([O-])[OH2+],118
NC=P(O)(O)O,177
OP1(O)(O)CN1,184

isomer,energy
C=CC(=O)N/C(N)=N\C,0
CN1NC12CCC(=O)N2,81
C=NC(N)(N)CC=C=O,100
CN1N2C(=O)CCC12N,123
CNNC(=N)CC=C=O,161
CN(N)C(=N)CC=C=O,170
CN1NC1(N)CC=C=O,224